Calculated reaction path (gas phase, no zero-point energy; from a machine-learned potential, ±3 kJ/mol)

CO[C@@H]([C@@H](S)N=O)[C@H](C)O → CO[C@@H]([C@@H]([S-])[NH+]=O)[C@H](C)O ([1,3] hydrogen shift)

Start (Å)
C -1.55 1.63 -1.20
O -1.05 0.32 -1.04
C -0.36 0.14 0.19
C 1.13 0.45 -0.02
C 1.90 -0.66 -0.71
O 1.66 0.77 1.26
C -0.72 -1.28 0.61
S 0.02 -1.88 2.14
N -2.20 -1.26 0.85
O -2.77 -2.21 0.37
H -2.05 1.66 -2.17
H -2.28 1.87 -0.42
H -0.75 2.37 -1.19
H -0.74 0.82 0.95
H 1.15 1.34 -0.65
H 2.91 -0.33 -0.93
H 1.94 -1.55 -0.08
H 1.42 -0.91 -1.66
H 2.62 0.78 1.19
H -0.51 -2.00 -0.18
H 0.29 -0.68 2.66

Saddle point (Å), 109 kJ/mol above the start
C -1.46 1.71 -1.09
O -1.03 0.38 -0.92
C -0.22 0.20 0.23
C 1.25 0.42 -0.14
C 1.86 -0.72 -0.94
O 1.95 0.65 1.07
C -0.54 -1.20 0.72
S 0.00 -1.66 2.36
N -1.97 -1.25 1.23
O -2.73 -2.08 0.79
H -2.05 1.74 -2.00
H -2.08 2.03 -0.25
H -0.62 2.40 -1.19
H -0.48 0.91 1.01
H 1.27 1.33 -0.76
H 2.85 -0.45 -1.29
H 1.94 -1.62 -0.32
H 1.24 -0.94 -1.81
H 2.89 0.68 0.88
H -0.43 -1.96 -0.04
H -1.60 -1.20 2.45

Product (Å), 63 kJ/mol from the start
C -1.46 1.74 -1.01
O -1.06 0.39 -0.87
C -0.21 0.17 0.25
C 1.25 0.42 -0.14
C 1.87 -0.72 -0.92
O 1.94 0.70 1.07
C -0.50 -1.25 0.68
S 0.15 -1.83 2.24
N -1.82 -1.40 1.25
O -2.65 -2.25 0.93
H -2.06 1.79 -1.91
H -2.06 2.05 -0.15
H -0.60 2.41 -1.11
H -0.47 0.85 1.07
H 1.24 1.31 -0.77
H 2.87 -0.43 -1.27
H 1.96 -1.61 -0.30
H 1.27 -0.95 -1.80
H 2.88 0.70 0.88
H -0.43 -1.96 -0.14
H -2.05 -0.75 2.02

Changing bonds at start, saddle and product (Å; atoms numbered as listed): S8–H21 1.34, 1.67, 2.46; N9–H21 3.14, 1.27, 1.02


C[C@@H](P)[C@@](C)(C=O)N=O → C/C(C=O)=N\O.C=CP

Start (Å)
C 1.58 -0.74 -0.72
C 0.51 0.34 -0.55
P -0.20 0.70 -2.26
C -0.57 -0.05 0.49
C 0.02 -0.47 1.82
C -1.49 1.15 0.66
O -1.25 2.04 1.42
N -1.42 -1.11 -0.16
O -1.21 -2.23 0.23
H 1.15 -1.69 -1.03
H 2.29 -0.43 -1.49
H 2.14 -0.89 0.20
H 0.97 1.25 -0.16
H -0.94 1.85 -1.92
H 0.92 1.45 -2.69
H 0.63 0.34 2.21
H 0.62 -1.37 1.72
H -0.77 -0.68 2.54
H -2.39 1.15 0.02

Saddle point (Å), 168 kJ/mol above the start
C 1.51 -0.87 -0.78
C 0.83 0.36 -0.70
P 0.05 1.00 -2.23
C -0.87 -0.13 0.66
C -0.07 -0.37 1.90
C -1.70 1.10 0.57
O -1.53 2.06 1.29
N -1.28 -1.08 -0.19
O -0.58 -2.17 -0.11
H 0.62 -1.70 -0.41
H 1.69 -1.25 -1.78
H 2.33 -1.03 -0.09
H 1.06 1.05 0.10
H -0.52 2.16 -1.68
H 1.22 1.67 -2.66
H 0.28 0.58 2.30
H 0.76 -1.04 1.73
H -0.72 -0.83 2.65
H -2.46 1.08 -0.22

Product (Å), 13 kJ/mol from the start
C 2.08 -0.77 -0.96
C 1.66 0.49 -1.08
P 0.56 0.97 -2.45
C -1.26 -0.13 0.77
C -0.35 -0.36 1.94
C -1.92 1.18 0.58
O -1.73 2.13 1.32
N -1.56 -0.98 -0.14
O -0.98 -2.21 -0.05
H -0.38 -2.22 0.71
H 1.75 -1.54 -1.65
H 2.75 -1.07 -0.16
H 2.00 1.24 -0.37
H -0.36 1.73 -1.69
H 1.28 2.13 -2.84
H -0.24 0.58 2.48
H 0.64 -0.69 1.62
H -0.77 -1.10 2.62
H -2.59 1.23 -0.29

Bond lengths, start to saddle to product (Å; atoms in order): C1–H10 1.09, 1.27, 3.31; C2–C4 1.56, 2.23, 3.52; O9–H10 2.72, 1.33, 0.97